Loss of isocyanic acid, calculated (gas phase, no zero-point energy; products apart, ions in contact; closed-shell steps only; from a machine-learned potential)

reaction energy, barrier in kcal/mol
NC(=O)C1CCOC1=O | N=C=O.OC1=CCCO1 | 43.8 ± 0.6 | 50.6 ± 0.6
C/[O+]=C/C(N)=O | C=[O+]C.N=C=O | 10.2 ± 0.4 | 52.7 ± 0.5
CP(C)[C@@H]1COC(=O)[C@H]1C(N)=O | CP(C)C1C=C(O)OC1.N=C=O | 43.5 ± 0.8 | 50.6 ± 0.8
NC(=O)[C@@H]1C(=O)OC[C@H]1CC(=O)O | N=C=O.O=C(O)CC1COC(=O)C1 | 20.2 ± 0.9 | 89.7 ± 0.9
N#COC(O)C=C=C=S | N=C=O.O=CC=C=C=S | -16.1 ± 0.6 | 16.3 ± 0.6
NC(=O)C1CCOC1=O | N=C=O.O=C1CCCO1 | 19.0 ± 0.6 | 90.0 ± 0.7
CN1CN1C(N)=O | CN1CN1.N=C=O | 18.8 ± 0.5 | 67.6 ± 0.5
CP(C)[C@@H]1COC(=O)[C@H]1C(N)=O | CP(C)C1COC(=O)C1.N=C=O | 19.5 ± 0.8 | 89.2 ± 0.8
N#CC[C@@H]1C(=O)OC[C@H]1C(N)=O | N#CCC1CCOC1=O.N=C=O | 16.8 ± 0.8 | 88.2 ± 0.8
CC1=C(N)CC1SN=C=O | CC1=C(N)CC1=S.N=C=O | -3.5 ± 0.7 | 64.8 ± 0.7
NC(=O)C1COC(=O)C1 | N=C=O.O=C1CCCO1 | 16.1 ± 0.6 | 87.6 ± 0.6
C=C(C(N)=O)C(O)CC(C)=O | C=CC(O)CC(C)=O.N=C=O | 19.5 ± 0.8 | 81.6 ± 0.8